Computed reactions and their energies (gas phase, electronic energies; reactants and products apart; closed-shell steps only; ±0.03 eV)

# CCC(N=C=O)OC(C)C

| product | reaction energy (eV) | kind |
|---|---|---|
| CC/C=N/C(=O)OC(C)C | -0.07 | [1,3] shift of a group |
| C/C=C\OC(C)C.N#CO | 1.91 |  |
| C/C=C/OC(C)C.N#CO | 1.92 |  |
| CCC(OC#N)OC(C)C | 0.89 | [1,3] shift of a group |
| CC(C)=O.CC/C=N/C=O | 0.91 | loss of acetone |
| C/C=C/OC(C)C.N=C=O | 0.85 | loss of isocyanic acid |
| C=C.CC(C)O/C=N\C=O | 1.68 | loss of ethylene |

# C=CC(=N)C#N.N#CC(=N)O

| product | reaction energy (eV) | kind |
|---|---|---|
| N#CC(=N)CCNC(=O)C#N | -1.37 | addition |
| CC(NC(=O)C#N)C(=N)C#N | -1.28 | addition |
| N#CC1=CCN=C(C(=N)O)N1 | -1.44 | [4+2] cycloaddition |
| C=C/C(C#N)=N/C(N)(O)C#N | -0.32 | addition |
| N#CC(=N)C1CNC(O)=C=N1 | 1.28 | [4+2] cycloaddition |

# C[C@@H]1CO[C@H](N)CO1

| product | reaction energy (eV) | kind |
|---|---|---|
| CC(CO)OCC=N | 0.49 |  |
| C=CCOC(N)CO | 0.62 |  |
| CC(CO)O/C=C/N | 0.60 |  |
| C/C=C/OC(N)CO | 0.35 |  |
| C=C(C)OCC(N)O | 0.11 |  |
| C=C(N)OCC(C)O | 0.15 |  |
| CC(C)OCC(N)=O | -0.89 |  |

# C[C@@H]1OC=CC[C@@H]1N

| product | reaction energy (eV) | kind |
|---|---|---|
| C/C=C\N.C=CC=O | 1.19 | retro-[4+2] cycloaddition |
| C=CC(N)CCC=O | 0.43 |  |
| C=CCOC(C)C=N | 1.04 |  |
| C=CC(N)C/C=C\O | 0.74 |  |
| C[C@@H]1O[C@H]2CC[C@@H]1N2 | -0.23 |  |
| C/C=C(/N)CCC=O | 0.13 |  |